Calculated barriers (gas phase, no zero-point energy; relative to separate molecules; closed-shell steps only)

**CC1(CO)BC1.CP1CC(=S)S1**
* CP(S)CC(=S)OCC1(C)BC1, barrier 1.59 ± 0.04 eV
* CP(CC(=S)S)OCC1(C)BC1, barrier 1.71 ± 0.04 eV


**C1S[C@H]2O[C@@H]12.O=C/N=C/CCl**
* O/C=N\[C@H](CCl)[C@]12CS[C@H]1O2, barrier 1.68 ± 0.03 eV  (addition)
* O/C=N\[C@H](CCl)[C@H]1S[C@H]2O[C@@H]12, barrier 1.89 ± 0.04 eV  (addition)
* ClCC/N=C\O[C@H]1S[C@H]2O[C@@H]12, barrier 2.46 ± 0.03 eV  (addition)


**C/C(F)=C(\O)P.Cn1cnnc1**
* CN1C=NN(C(C)(F)C(=O)P)C1, barrier 1.71 ± 0.04 eV  (addition)
* CN1C=N[NH+](C(C)(F)C(=O)P)[CH-]1, barrier 2.37 ± 0.04 eV  (addition)


**CC(=O)COC(=O)CB(O)O**
* C=C(OCC(C)=O)OB(O)O, barrier 1.86 ± 0.03 eV  ([1,3] shift of a group)
* C=C=O.CC(=O)COB(O)O, barrier 1.92 ± 0.03 eV  (loss of ketene)
* C=C1COC(O)(CB(O)O)O1, barrier 2.82 ± 0.03 eV
* CC(=O)CO.O=C=CB(O)O, barrier 3.04 ± 0.03 eV
* CC(=O)CO/C(O)=C/B(O)O, barrier 3.21 ± 0.03 eV  ([1,3] hydrogen shift)
* C=C(O)COC(=O)CB(O)O, barrier 3.34 ± 0.03 eV  ([1,3] hydrogen shift)
* C/C(O)=C\OC(=O)CB(O)O, barrier 3.36 ± 0.03 eV  ([1,3] hydrogen shift)
* CC(=O)CO/C(O)=C\B(O)O, barrier 3.40 ± 0.03 eV  ([1,3] hydrogen shift)
* C/C(O)=C/OC(=O)CB(O)O, barrier 3.83 ± 0.03 eV  ([1,3] hydrogen shift)


**CC(=O)OCCF.CS**
* CSC(C)(O)OCCF, barrier 1.76 ± 0.03 eV  (addition)
* CC(=O)CS.OCCF, barrier 3.26 ± 0.03 eV
* C.CSC(=O)OCCF, barrier 3.45 ± 0.03 eV


**NO[C@]1(C#CCl)[C@H](O)N1N**
* N=NC(O)C(=C=CCl)ON, barrier 1.09 ± 0.03 eV
* N.NN(C=O)C(=O)C#CCl, barrier 1.45 ± 0.09 eV  (loss of ammonia)
* NNC(C#CCl)(C=O)ON, barrier 1.70 ± 0.03 eV


**C[C@H]1CO[C@H](C)NO1**
* C/C=N/OC(C)CO, barrier 2.72 ± 0.02 eV
* CC1COC(C)[NH+]1[O-], barrier 2.78 ± 0.09 eV  ([1,2] shift of a group)


**C#C/C(=C\C)C(C)CBr**
* C=C=C(C=C)C(C)CBr, barrier 2.16 ± 0.03 eV  ([1,5] hydrogen shift)
* C/C=C/Br.C=C=C=CC, barrier 2.86 ± 0.03 eV
* C=C=C=CC.C=CCBr, barrier 2.89 ± 0.03 eV
* C=C1/C(=C\C)[C@H](C)[C@H]1Br, barrier 4.01 ± 0.09 eV